Isomers, calculated energies in kcal/mol (electronic energies, gas phase; best shapes found; ±0.5 kcal/mol)

C/C=C(C)\C(C)=N\O < C/C=C(C)\C(C)=[NH+]\[O-] < C=C/C(C)=C(/C)NO
0.0, 8.3, 14.5

O=C(F)[SiH2]C(=S)S < OC1(F)[SiH2]C(=S)S1 < O=C(F)[SiH]=C(S)S
0.0, 12.8, 22.5